Calculated start, saddle point and product (gas phase, no zero-point energy; ±0.6 kcal/mol)

CC(=O)CCOC(=S)C[SiH3] → C=C=S.CC(=O)CCO[SiH3]

Reactant (Å):
C 2.432 -0.501 -1.227
C 1.867 -0.970 0.069
S 2.750 -1.413 1.369
O 0.534 -0.928 0.024
C -0.200 -1.210 1.224
Si 2.354 1.384 -1.345
C -1.635 -0.870 0.917
C -1.851 0.623 0.744
C -3.102 1.036 0.018
O -1.061 1.430 1.179
H 3.466 -0.823 -1.315
H 1.848 -0.910 -2.053
H -0.067 -2.259 1.484
H 0.192 -0.593 2.029
H 2.967 1.790 -2.625
H 3.106 1.976 -0.226
H 0.950 1.827 -1.306
H -2.271 -1.197 1.743
H -1.980 -1.401 0.028
H -3.253 2.107 0.113
H -2.998 0.775 -1.038
H -3.966 0.493 0.400

Transition state (Å), 45.6 kcal/mol above it:
C 2.633 -1.320 -1.261
C 2.149 -1.568 0.011
S 2.627 -2.229 1.405
O 0.909 -0.649 0.004
C 0.003 -0.591 1.142
Si 1.757 0.759 -0.768
C -1.418 -0.410 0.652
C -1.916 1.027 0.720
C -3.053 1.378 -0.198
O -1.445 1.817 1.503
H 3.653 -1.596 -1.477
H 1.930 -1.380 -2.083
H 0.157 -1.529 1.666
H 0.304 0.235 1.783
H 1.900 1.055 -2.207
H 2.890 1.160 0.076
H 0.619 1.645 -0.398
H -2.093 -0.982 1.295
H -1.536 -0.817 -0.351
H -3.413 2.379 0.020
H -2.711 1.326 -1.232
H -3.862 0.656 -0.089

Product (Å), at 10.0 kcal/mol:
C 2.889 -2.172 -1.175
C 3.216 -1.830 0.046
S 3.583 -1.407 1.499
O 0.736 0.098 -0.517
C -0.003 -0.611 0.462
Si 1.519 1.517 -0.238
C -1.488 -0.457 0.226
C -1.982 0.945 0.501
C -3.420 1.235 0.168
O -1.249 1.791 0.969
H 3.370 -3.008 -1.660
H 2.135 -1.594 -1.691
H 0.279 -1.663 0.392
H 0.253 -0.257 1.464
H 2.779 1.431 -1.003
H 1.814 1.658 1.201
H 0.758 2.678 -0.727
H -2.046 -1.142 0.872
H -1.739 -0.730 -0.802
H -3.685 2.234 0.498
H -3.564 1.153 -0.910
H -4.072 0.498 0.636

Changing bonds at start, saddle and product (Å; atoms numbered as listed): C1-Si6 1.89, 2.31, 4.05; C2-O4 1.33, 1.54, 3.19; O4-Si6 3.25, 1.82, 1.65


CNC(Br)PC → C/[NH+]=C/PC.[Br-] (dissociation)

Reactant (Å):
C -2.469 0.339 -0.546
N -1.339 0.481 0.356
C -0.106 0.034 -0.097
Br 0.582 1.066 -1.758
P 1.206 0.266 1.184
C 2.618 -0.599 0.389
H -2.564 -0.706 -0.833
H -2.349 0.939 -1.453
H -3.377 0.638 -0.030
H -1.281 1.403 0.768
H -0.175 -0.967 -0.512
H 0.764 -0.814 1.985
H 2.329 -1.542 -0.071
H 3.368 -0.793 1.156
H 3.055 0.051 -0.365

Transition state (Å), 17.9 kcal/mol above it:
C -2.390 0.297 -0.731
N -1.263 0.532 0.155
C -0.300 -0.285 0.360
Br 0.838 1.895 -1.479
P 1.173 0.223 1.331
C 2.472 -0.629 0.351
H -2.482 -0.768 -0.916
H -2.177 0.828 -1.658
H -3.297 0.680 -0.273
H -1.040 1.511 0.345
H -0.424 -1.288 -0.042
H 0.938 -0.861 2.230
H 2.161 -1.606 -0.016
H 3.338 -0.754 1.001
H 2.718 0.021 -0.485

Product (Å), at 6.4 kcal/mol:
C -2.140 -0.009 -0.919
N -0.849 0.092 -0.261
C -0.496 -0.607 0.748
Br 0.432 2.583 -1.347
P 1.012 -0.374 1.718
C 2.280 0.012 0.460
H -2.744 -0.780 -0.450
H -1.974 -0.235 -1.969
H -2.626 0.962 -0.852
H -0.241 0.924 -0.645
H -1.216 -1.331 1.128
H 1.208 -1.759 1.894
H 2.318 -0.731 -0.332
H 3.241 0.057 0.970
H 2.059 0.991 0.032

Changing bonds at start, saddle and product (Å; atoms numbered as listed): C3-Br4 2.07, 3.07, 3.93